Calculated reactions, lowest barriers found (gas phase, electronic energies; products apart; closed-shell steps only; machine-learned potential)

{"reactant": "C=CC(C)OC#CC#N", "reactions_ev": [{"product": "C/C=C/CC(=C=O)C#N", "reaction_energy": -1.55, "barrier": 0.62, "error": 0.03, "type": "[3,3] sigmatropic shift"}, {"product": "C=CC=C.N#CC=C=O", "reaction_energy": -0.54, "barrier": 1.17, "error": 0.03, "type": "loss of butadiene"}, {"product": "C=C=CC.N#CC=C=O", "reaction_energy": 0.02, "barrier": 1.77, "error": 0.03}, {"product": "C[C@H]1C[C@@H]1C(=C=O)C#N", "reaction_energy": -1.3, "barrier": 1.87, "error": 0.03}]}


{"reactant": "CCC/N=N/CO", "reactions_ev": [{"product": "C=C.C=NNCO", "reaction_energy": 1.17, "barrier": 2.27, "error": 0.02, "type": "loss of ethylene"}, {"product": "CCCN/N=C/O", "reaction_energy": -0.13, "barrier": 2.81, "error": 0.02, "type": "[1,3] hydrogen shift"}, {"product": "CC/C=N/NCO", "reaction_energy": -0.12, "barrier": 2.93, "error": 0.02, "type": "[1,3] hydrogen shift"}, {"product": "CC/C=N/N=C\\O.[H][H]", "reaction_energy": 0.65, "barrier": 3.48, "error": 0.02, "type": "loss of hydrogen"}, {"product": "C=O.CCCN=N", "reaction_energy": 0.99, "barrier": 3.93, "error": 0.02, "type": "loss of formaldehyde"}]}


{"reactant": "CN1NCC(O)C1(C)C", "reactions_ev": [{"product": "C=NN(C)C(C)(C)CO", "reaction_energy": 0.33, "barrier": 3.78, "error": 0.09}, {"product": "CNN(C)C(C)(C)C=O", "reaction_energy": 0.4, "barrier": 3.83, "error": 0.03}, {"product": "CC(C)N(C)NCC=O", "reaction_energy": 0.45, "barrier": 3.93, "error": 0.03}]}


{"reactant": "C=C(OF)C(C)=C1CC1", "reactions_ev": [{"product": "CC(C(=O)CF)=C1CC1", "reaction_energy": -3.71, "barrier": 0.78, "error": 0.09, "type": "[1,3] shift of a group"}]}


{"reactant": "CC(=S)[C@H](C)[C@H]1C[C@H]1C", "reactions_ev": [{"product": "C=CCCC(C)C(C)=S", "reaction_energy": -0.2, "barrier": 3.27, "error": 0.09}]}


{"reactant": "C[C@]1(O)C(=S)C[C@@H]2C[C@H]21", "reactions_ev": [{"product": "CC(=O)[C@@H]1C[C@H]1C[C]S", "reaction_energy": -0.04, "barrier": 2.08, "error": 0.03}]}